Calculated reaction energies (gas phase, electronic energies; relative to separate molecules; ±0.02 eV)

product, reaction energy (eV)

Reactions of C1=CCC=C1.C=CC(=O)CCC(=O)O
O=C(O)CCC(=O)[C@@H]1C[C@H]2C=C[C@@H]1C2	-1.28  ([4+2] cycloaddition)
CC(C(=O)CCC(=O)O)C1C=CC=C1	-1.04  (addition)
C=CC(=O)CCC(=O)OC1C=CCC1	-0.53  (addition)
C=CC(=O)CCC(=O)OC1CC=CC1	-0.54  (addition)
C=CC(=O)C[C@@H](C(=O)O)[C@@H]1C=CCC1	-0.80  (addition)